[1,4] hydrogen shift, calculated (gas phase, no zero-point energy; closed-shell steps only; machine-learned potential)

barrier, reaction energy in kJ/mol
O/C(CC(F)S)=N\S → [O-]/C(CC(F)S)=N\[SH2+]: 105 ± 2, +95 ± 2
C/C=C(\C=C(\C)N)SC → C=[S+][C-](/C=C(/C)N)CC: 296 ± 9, +128 ± 3
C=NC(Cl)(OC)C(=C)SS → C=NC(Cl)(OC)C(C)=S=S: 248 ± 9, -7 ± 3
C=C(CC(C)F)NN → C/C(CC(C)F)=[NH+]/[NH-]: 315 ± 2, +49 ± 2
OC(=S)C1CCO1 → O[C@@H]([S-])[C@@H]1CC=[O+]1: 290 ± 2, +280 ± 9
CNC1=CC/C1=C\Cl → C=[NH+][C-]1CC/C1=C\Cl: 334 ± 2, +94 ± 3
C=C/C(N)=C(/N)NC → C/C=C([NH-])/C(N)=[NH+]\C: 227 ± 2, +84 ± 2
C=C=C=NBC → C=C[C]/N=B\C: 249 ± 3, +90 ± 9
CNC1C(O)=C1C(C)=N → C[NH2+]C1C([O-])=C1C(C)=N: 122 ± 3, +15 ± 3
CC(=O)OC1=[NH+]C=CC1C(C)=O → C=C([O-])C1CC=[NH+]/C1=[O+]/C(C)=O: 309 ± 9, +246 ± 9